Isomers by computed energy, kJ/mol (gas phase, electronic energies; best shapes found; from a machine-learned potential, ±2 kJ/mol)

C=C(C)/C=C/CNC=O < C=C/C=C(/C)CNC=O < C=C(C)/C(=C/C)OC=N < C=CC(OC=N)C(=C)C
0, 4, 64, 86

C=C(C=O)CNO < C[C@@]12ONC[C@@H]1O2 < O=C1CC1CNO < C#CC(O)CNO < C=C1OC1CNO
0, 12, 89, 110, 124

O=CNC/C=C/C(F)F < C[C@@H]1N=CO[C@@H]1C(F)F < C=CC(OC=N)C(F)F
0, 2, 70

C/C=C1\N=CSP1 < C=CC1=NCSP1 < C=CC(N=C)P=S < C=CC1(N=C)PS1 < C=C=C1NCSP1 < C1=C2PSCN2C1
0, 25, 104, 112, 119, 146

C=C1CNC=CO1 < C=C1[CH-][NH+]=CCO1 < CC1=[O+][CH-]C=NC1
0, 93, 101

C=C(N)[C@H]1N[C@@H](O)[C@@H]1Br < C[C@@](N)(O)[C@H]1N=C[C@@H]1Br < C[C@@]1(N)O[C@@H]2N[C@H]1[C@H]2Br < C[C@@](N)(O)[C@H]1NC=C1Br
0, 7, 26, 45